Ring closure (ring of 4), calculated reaction energy (gas phase, electronic energies; closed-shell steps only; machine-learned potential)

reaction energy in kJ/mol
C=C(OC)/C(O)=C(\C)Br → COC1=C(O)C(C)(Br)C1: 18 ± 3
C=CC(=C)C(=C)P → C=CC1=C(P)CC1: 13 ± 2
C/C(N)=C(Br)\N=C1\CO1 → C[C@@]1(N)C(Br)=N[C@@]12CO2: 19 ± 3
C=CC(Cl)=C=C=O → O=C=C1CC=C1Cl: 10 ± 2
CC/C(C(=O)Br)=C(/C)O → CCC1=C(Br)OC1(C)O: 128 ± 3
C=C=NC1=C(F)SNO1 → C=C1N=C2ONSC12F: -7 ± 3
C=CC(=C)C(=C)P → C=C(P)C1=CCC1: 20 ± 2
C=C(N)/C(C)=C(/C)CCO → CC1=C(N)CC1(C)CCO: 26 ± 3
C=C1COCC1=C → C1CC2=C1COC2: 88 ± 1
C=C(C)/N=C/Br → CC1=NC(Br)C1: 6 ± 2
C=C=NC(=C)OCSC → C=C1CC(OCSC)=N1: -51 ± 3
C=C(C)/C(C=O)=C\C → CC1=C(C=O)C(C)C1: 25 ± 1